Calculated reactions, lowest barriers found (electronic energies, gas phase; products apart; closed-shell steps only)

C/N=C(/ON)C(NF)SO
  C/N=C(/ON)C(=N)SO.F   activation energy 203 ± 3 kJ/mol   ΔE = -175 ± 3 kJ/mol  (loss of hydrogen fluoride)
  C/N=C(\C=N/F)ON.OS   activation energy 260 ± 9 kJ/mol   ΔE = +72 ± 3 kJ/mol


CCNCNC(=O)[SiH3]
  C=NCC.N=C(O)[SiH3]   activation energy 150 ± 2 kJ/mol   ΔE = +116 ± 2 kJ/mol
  CCNCOC(=N)[SiH3]   activation energy 184 ± 2 kJ/mol   ΔE = +53 ± 2 kJ/mol  ([1,3] shift of a group)
  CC[NH2+]C/N=C(\[O-])[SiH3]   activation energy 184 ± 2 kJ/mol   ΔE = +130 ± 2 kJ/mol  ([1,3] hydrogen shift)
  CCNC/N=C(\O)[SiH3]   activation energy 187 ± 2 kJ/mol   ΔE = +44 ± 2 kJ/mol
  CCNC/N=C(/O)[SiH3]   activation energy 202 ± 2 kJ/mol   ΔE = +44 ± 2 kJ/mol  ([1,3] hydrogen shift)
  CCNCNC(O)=[SiH2]   activation energy 231 ± 2 kJ/mol   ΔE = +151 ± 3 kJ/mol  ([1,3] hydrogen shift)


C=C/C(=N\OC)OC
  CC/C=C(\N=O)OC   activation energy 287 ± 3 kJ/mol   ΔE = +43 ± 2 kJ/mol  ([1,5] shift of a group)
  COC1=CCN1OC   activation energy 292 ± 2 kJ/mol   ΔE = +111 ± 2 kJ/mol  (ring closure (ring of 4))
  C=O.CC=C=NOC   activation energy 303 ± 2 kJ/mol   ΔE = +142 ± 2 kJ/mol  (loss of formaldehyde)
  C=CC(=N)OC.C=O   activation energy 326 ± 2 kJ/mol   ΔE = -84 ± 2 kJ/mol  (loss of formaldehyde)
  C=C/C(=N\CO)OC   activation energy 375 ± 9 kJ/mol   ΔE = -144 ± 2 kJ/mol